[1,3] hydrogen shift, calculated reaction energy and barrier (electronic energies, gas phase; closed-shell steps only; from a machine-learned potential)

(reaction energy, barrier; kcal/mol)
C/C(=C/N=O)[SiH](C)C>>CC(=C=NO)[SiH](C)C  -0.3 ± 0.6  63.6 ± 0.6
CC1=C=C(O)N=C1C>>CC1=C=C([O-])[NH+]=C1C  -15.9 ± 2.1  33.4 ± 2.1
CCOC(P)=C=S>>CCOC(=P)C=S  -12.0 ± 0.5  38.8 ± 0.5
N=C(F)C(S)=C=CP>>N=C(F)/C(S)=C/C=P  -16.3 ± 0.6  46.1 ± 0.6
NC(=S)Cc1cccs1>>N=C(S)Cc1cccs1  11.0 ± 0.6  39.0 ± 0.6
C=C(S)C(=O)P(C)C(C)C>>CC(=S)C(=O)P(C)C(C)C  -0.3 ± 0.7  61.7 ± 0.7